Computed reactions, easiest found (electronic energies, gas phase; reactants and products apart; machine-learned potential, ±0.03 eV)

From C[Si]12BN1N2.SPCCCBr
- C[Si]1([SH+]PCCCBr)[BH-]=NN1: activation energy 0.27 eV, reaction energy -0.37 eV
From C#CO/C(C)=N\O
- C=C=O.CC#[N+][O-]: activation energy 1.53 eV, reaction energy -0.51 eV  (loss of ketene)